Retro-[4+2] cycloaddition, calculated reaction energy (gas phase, electronic energies; products apart; closed-shell steps only; machine-learned potential, ±0.6 kcal/mol)

(reaction energy; kcal/mol)
C1=C2NCCC12 → C=C.N=C1C=C1: 12
CN1OC(N)=CCC1=O → C=CC(N)=O.CN=C=O: -31
NC1=NCCCO1 → C=C.C=NC(N)=O: 24
C[C@](Cl)(N=O)[C@@]12C=NN1CC2 → C=C.CC(Cl)(N=O)C1=CN=N1: 57
CCCCC1=C=NOCC1 → C=C(C#N)CCCC.C=O: -56
C/C=N/C1=COCCC1 → C=C.C=C(C=O)/N=C/C: 29